Loss of carbon monoxide: 7 computed examples (gas phase, electronic energies; closed-shell steps only; machine-learned potential)

barrier in kcal/mol
C/C=C(/C=N\C)CC=O>>C=C(/C=N\C)CC.[C-]#[O+]  49.1 ± 0.6
C=CC(O)=C=O>>C=CC=O.[C-]#[O+]  63.8 ± 0.3
C=C(C#CC=O)CCC>>C#CC(=C)CCC.[C-]#[O+]  73.1 ± 0.4
CC(C)C(C)(O)C(=O)F>>CC(C)C(C)(O)F.[C-]#[O+]  76.3 ± 0.6
C=CC#CC(C#N)C=O>>CC=C=C=CC#N.[C-]#[O+]  77.7 ± 2.1
NOCC(S)C=O>>NOCCS.[C-]#[O+]  81.4 ± 0.6
CC(C)(C(=O)F)C(N)N>>CC(C)(F)C(N)N.[C-]#[O+]  87.8 ± 0.7